Computed reactions and barriers (gas phase, no zero-point energy; products apart; from a machine-learned potential)

reactant: C1C[C:2](=[O:1])C([OH:3])[SiH2]1
product: C1C[C@@:2]2([OH:1])[C@@H]([SiH2]1)[O:3]2
bonds: broken O3–H4; formed O1–H4, C2–O3
barrier: 228 ± 2 kJ/mol
reaction energy: 66 ± 2 kJ/mol

reactant: O=C1CC[SiH2:1]C1[OH:2]
product: O=C1CC[SiH-:1]C1[OH2+:2]
bonds: broken Si1–H3; formed O2–H3
barrier: 264 ± 2 kJ/mol
reaction energy: 251 ± 2 kJ/mol

reactant: O=C1CC[SiH2:1]C1[OH:2]
product: O=C1CC[Si@@H:1]2[C@H]1[O:2]2.[H:3][H:4]
bonds: broken Si1–H3, O2–H4; formed Si1–O2, H3–H4
barrier: 287 ± 2 kJ/mol
reaction energy: 100 ± 2 kJ/mol

reactant: OC1[SiH2]C[CH2:2]C1=[O:1]
product: OC1[SiH2]C[CH:2]=C1[OH:1]
bonds: broken C2–H3; formed O1–H3
barrier: 295 ± 2 kJ/mol
reaction energy: 38 ± 2 kJ/mol

reactant: O=[C:1]1CC[SiH2:2][CH:3]1O
product: O=[CH:1]CC/[SiH:2]=[CH:3]/O
bonds: broken C1–C3, Si2–H4; formed C1–H4
barrier: 300 ± 2 kJ/mol
reaction energy: 159 ± 2 kJ/mol

reactant: O=C1C[CH2:1][SiH2:2][CH:3]1[OH:4]
product: O=C1C[CH2:1][CH:3]1[SiH2:2][OH:4]
bonds: broken C1–Si2, C3–O4; formed C1–C3, Si2–O4
barrier: 311 ± 9 kJ/mol
reaction energy: -92 ± 2 kJ/mol